Isomers by computed energy, kcal/mol (electronic energies, gas phase; best shapes found)

CCC1CCC(=O)S1 < O=C1CCC(S)CC1 < O[C@]12CC[C@H](CC1)S2 < OC1=CCC(S)CC1 < CCC(=O)CCC=S < O[C@@]12CC[C@H](S)[C@@H]1C2
0.0, 7.1 ± 0.6, 9.3 ± 0.6, 16.3 ± 0.6, 25.2 ± 0.6, 35.6 ± 0.6

CCC(=O)COS(C)(=O)=O < CC/C(O)=C/OS(C)(=O)=O < C/C=C(/O)COS(C)(=O)=O < CC/C(O)=C\OS(C)(=O)=O < C=S1(=O)OCC(O)(CC)O1 < C=S(=O)(O)OCC(=O)CC
0.0, 8.6 ± 0.7, 12.7 ± 0.7, 13.2 ± 0.7, 43.0 ± 0.7, 49.8 ± 0.7

CC(=O)CC(C)C < C/C(O)=C/C(C)C < C=C(O)CC(C)C < C/C(O)=C\C(C)C < C=C(C)OC(C)C
0.0, 10.7 ± 0.3, 11.2 ± 0.3, 11.7 ± 0.3, 20.1 ± 0.3

C=COC(CCO)CC(=O)Cl < O[C@]1(Cl)C[C@H]2OCCOC[C@H]21 < C=CO[C@@H]1C[C@](O)(Cl)[C@@H]1CO
0.0, 10.7 ± 0.8, 17.3 ± 0.8

C=C(CNC(C)=O)O[SiH3] < CC(=O)NCC(=O)C[SiH3] < C=C1CNC(C)(O[SiH3])O1 < CC(=O)N/C=C(\O)C[SiH3] < CC1=NCC(O)(C[SiH3])O1 < CC(=O)NC/C(O)=C/[SiH3] < CC1(O)NC/C(=C/[SiH3])O1 < C=C1NCC(O)(C[SiH3])O1
0.0, 6.8 ± 0.6, 7.7 ± 0.6, 14.5 ± 0.6, 16.5 ± 0.6, 17.9 ± 0.6, 27.3 ± 0.6, 30.8 ± 0.6

COP(=O)(CC(=O)CS)OC < COP(=O)(CC1(O)CS1)OC < COP(O)(=CC(=O)CS)OC < C=P(OC)(OC)OC(=O)CS
0.0, 9.5 ± 0.8, 27.4 ± 0.8, 42.2 ± 0.8

CCC(=O)CC#N < N=C1CCC(=O)C1 < CC/C(O)=C/C#N < CC/C(O)=C\C#N < C/C=C(\O)CC#N < CCC(=O)C=C=N
0.0, 1.0 ± 0.5, 2.8 ± 0.5, 5.1 ± 0.5, 9.2 ± 0.5, 19.6 ± 0.5

COC(=O)CC(=O)COP(=O)(O)O < COC(=O)/C=C(/O)COP(=O)(O)O < COC(=O)C/C(O)=C/OP(=O)(O)O < COC(O)C1OP(=O)(O)OCC1=O < COC(=O)CC(=O)COP(=O)([O-])[OH2+]
0.0, 4.9 ± 0.9, 9.4 ± 0.9, 25.8 ± 0.9, 28.1 ± 0.9

COCC(=O)CS(C)=O < COC/C(O)=C/S(C)=O < CO/C=C(/O)CS(C)=O < CO/C=C(\O)CS(C)=O < [CH2-][S+](C)OC(=O)COC < COC/C([O-])=C\[S+](C)O < [CH2-][S+](O)CC(=O)COC
0.0, 1.2 ± 0.6, 3.6 ± 0.6, 4.6 ± 0.6, 14.1 ± 0.6, 15.0 ± 0.6, 28.6 ± 0.7

CC#C/C(F)=C(/C=O)CC < CC=C=C(F)C1=COCC1 < CC=C=C(F)/C(C=O)=C/C < C=C/C(=C\O)C(F)=C=CC < C=CC1(C=O)C(F)=C1CC
0.0, 5.5 ± 0.7, 6.5 ± 0.7, 12.8 ± 0.7, 27.8 ± 0.7